Isomers by computed energy, kJ/mol (gas phase, no zero-point energy; best shapes found; machine-learned potential)

C=C(Cl)[C@@H](C(=N)S)[C@@H](O)CC < C=C(Cl)/C(=C(/N)S)C(O)CC < C=C(Cl)[C@@H]1[C@H](CC)O[C@@]1(N)S
0, 21 ± 3, 59 ± 3

C[C@@H]1CCC=C[C@H]1O < C[C@@H]1CCC[C@H]2O[C@@H]12 < CCCC/C=C\C=O < C=CCCC(C)C=O
0, 46 ± 1, 47 ± 1, 55 ± 1

C=C1[C@@H](N)C[C@]1(Br)CC < CC[C@@]1(Br)C[C@@H]2N[C@@]21C < C=C1N[C@H]1C[C@H](Br)CC
0, 28 ± 3, 73 ± 3

CCC1=CC[SiH](SC)C=C1Cl < CCC1=C(Cl)C[SiH](SC)C=C1 < CC[C@@]12C=C[Si@@H](SC)[C@@H]1[C@H]2Cl < CCC1=C(Cl)C[Si@@]2(SC)C[C@@H]12 < CCC1=C(Cl)C=[Si](SC)CC1
0, 5 ± 3, 52 ± 3, 72 ± 3, 93 ± 3

CC/C(=C\N)CCS < CCC(C=N)CCS < CCC1(CN)CCS1
0, 1 ± 2, 5 ± 2

CPc1c(C)cc[nH]c1=O < CPC1=C(C)C(C=N)C1=O < CP1C(=C=O)[C@@]2(C)NC[C@@H]12 < CPC(=C=O)C1(C)C=CN1 < CP[C@@]1(C=O)[C@@H]2C=N[C@@]21C < CPC#COC1C=C(C)N1
0, 194 ± 3, 243 ± 3, 275 ± 3, 337 ± 3, 419 ± 3